Isomers, calculated energies in kJ/mol (gas phase, electronic energies; best shapes found; from a machine-learned potential, ±3 kJ/mol)

C=CC(C)(N)/C(C)=C\C=S  0
C=C[C@](C)(N)[C@]1(C)CC1=S  58
C=C[C@]1(C)[NH2+][C@@]2([S-])C[C@@]12C  126
C=[C-][C@](C)([NH3+])[C@]1(C)CC1=S  342